[1,5] shift of a group, calculated (electronic energies, gas phase; closed-shell steps only; machine-learned potential)

(barrier, reaction energy; eV)
C/C(Cl)=C(/P)C=C1NN1 → CC1(Cl)NC(=N)C=C1P: 1.17 ± 0.09, -3.03 ± 0.03
FC1CC=C2CC2=C=N1 → N#CC1=C([C@@H]2C[C@@H]2F)C1: 1.62 ± 0.09, -0.97 ± 0.03
CC1=C(C)C(F)C=C1 → CC1=CC=CC1(C)F: 2.24 ± 0.03, -0.05 ± 0.02
CO[C@@H]1C=CC=C(F)[C@H]1F → CO[C@@]1(F)C=CC=C[C@@H]1F: 2.33 ± 0.03, -0.33 ± 0.03
C=C(CC)N=C=NC → CCC(CC)=NC#N: 2.85 ± 0.09, -0.80 ± 0.02
C=C1C=NOC1C → CC1C/C1=C/N=O: 3.03 ± 0.02, 1.90 ± 0.09